Loss of ethylene, calculated (electronic energies, gas phase; products apart; closed-shell steps only; machine-learned potential, ±0.6 kcal/mol)

(reaction energy, barrier; kcal/mol)
C/C=C(/C)NCC → C=C.CCC(C)=N: +16.2, 55.8
CC[Si](C)(F)/C=C(/C)N → C=C.CC(N)/C=[Si](/C)F: +69.8, 76.9
CC/C=N\N(C)CC → C=C.CCC/N=N/C: +20.2, 54.8
CCC(=C=O)C(=O)C#N → C=C.N#CC(=O)C#CO: +66.7, 77.5
CCC(=C=O)C(=O)C#N → C=C.N#CC(O)=C=C=O: +50.9, 69.8
CCN(S)/C=C/C(C)F → C=C.CC(F)/C=C/NS: +22.8, 81.2